Loss of water, calculated (gas phase, electronic energies; products apart; closed-shell steps only)

barrier, reaction energy in kcal/mol
- CC/C([SiH2]C(C)O)=C(/C)O → C=C=C(CC)[SiH2]C(C)O.O: 82.4 ± 0.7, +28.5 ± 0.7
- ON1CC(S)CP1 → O.SC1C=NPC1: 55.5 ± 0.5, -27.5 ± 0.5
- C[C@@H]1CN[C@@H](O)CO1 → CC1CN=CCO1.O: 53.1 ± 0.6, +12.4 ± 0.6
- C/C(O)=C/C(O)O → C/C(O)=C/C=O.O: 50.1 ± 0.3, -0.2 ± 0.3
- NC(O)C(=O)OCCl → N=CC(=O)OCCl.O: 60.4 ± 0.6, +14.2 ± 0.6
- C=C(C)/C(=C/N)C(C)(C)O → C=C(C)C(C=N)=C(C)C.O: 40.0 ± 0.7, +10.8 ± 0.7
- CC1=C(O)CCC(F)(Cl)C1 → CC1=C=CCC(F)(Cl)C1.O: 88.6 ± 0.7, +58.7 ± 0.7
- C=C(O)CCOCCl → C#CCCOCCl.O: 84.1 ± 0.6, +30.2 ± 0.6
- CC[C@@H](O)[C@@](C)(F)Br → C/C=C\C(C)(F)Br.O: 76.4 ± 0.6, +17.1 ± 0.6
- CC1(CCO)CCCO1 → C=CC1(C)CCCO1.O: 71.8 ± 0.4, +14.0 ± 0.4